Partners for CS(=O)(=O)C=N: lowest computed barriers found (gas phase, no zero-point energy; relative to separate molecules; products in contact; from a machine-learned potential, ±0.5 kcal/mol)

| partner | products | barrier (kcal/mol) | reaction energy (kcal/mol) |
|---|---|---|---|
| hydroxyborane | CS(=O)(=O)CNBO | 12.9 | -62.3 |
| hydrogen sulfide | CS(=O)(=O)C=[NH2+].[SH-] | 32.1 | 30.1 |
| methanol | COC(N)S(C)(=O)=O | 39.8 | -21.9 |
| silane | CS(=O)([O-])=C[NH2+][SiH3] | 40.0 | 1.9 |
| dimethylamine | CN(C)NC=S(C)(=O)O | 40.4 | 39.5 |
| ammonia | CS(=O)(O)=CNN | 52.9 | 50.1 |